Easiest reactions found, calculated (gas phase, electronic energies; products apart; machine-learned potential, ±0.018 eV)

NCCC#C[SiH3]

| product | reaction energy (eV) | barrier (eV) |
|---|---|---|
| C=C=C[SiH3].C=N | 1.27 | 2.28 |
| C=CC#C[SiH3].N | 0.61 | 2.62 |
| NCCC=C=[SiH2] | 1.07 | 3.00 |
| [SiH3]/C=C1\CCN1 | -0.07 | 3.46 |
| [SiH3]C1=CNCC1 | -0.86 | 3.65 |